Calculated relative energies of isomers, kcal/mol (gas phase, electronic energies; best shapes found; machine-learned potential, ±0.5 kcal/mol)

C/C=C\N=C\OO < C[C@H]1C=N[C@H]1OO < CC(C=N)/C=[O+]\[O-]
0.0, 15.7, 31.7